Hydrogen shift: 12 computed examples (gas phase, no zero-point energy; closed-shell steps only; ±0.6 kcal/mol)

barrier, reaction energy in kcal/mol
C=C=C=C1S[C@@H](C)[C@H](F)C1=O | C=C=C=C1[SH+]C(C)C(F)=C1[O-] | 70.7 | 64.4
NCN1CCOC2=C1[SiH2]OC2 | NC[N+]1=CCOC2CO[SiH2][C-]21 | 58.1 | 32.8
COC(Nc1cccs1)C(=O)O | COC(/[NH+]=C1\CC=CS1)C(=O)[O-] | 34.4 | 31.4
BrCPC1=NSNC1 | BrCPC1=CN[SH+][N-]1 | 56.9 | 37.6
CN1CC(=S)C2OCN21 | C[NH+]1CC(=S)C2O[CH-]N21 | 65.5 | 64.9
NC1CCN=C=CO1 | [NH2+]=C1CC[N-]C=CO1 | 58.6 | 1.1
COC1=NC(=O)C(C)O1 | COc1[nH+]c([O-])c(C)o1 | 85.7 | 34.5
C=C1COC(=O)C(C)N1 | C=C1[CH-]OC(=O)C(C)[NH2+]1 | 79.8 | 60.7
CCC1(C)N=CCON1 | CCC1(C)[N-]C=CO[NH2+]1 | 61.4 | 43.3
CCNC1=C(C)CCS1 | CCNC1=C(C)[CH-]C[SH+]1 | 68.2 | 60.6
C[C@@H]1NCC[C@H]1P | C[C@@H]1[NH2+]C[CH-][C@H]1P | 75.1 | 68.2
Br[C@@H]1NN[C@@H]2C[C@H]12 | Br[C-]1N[NH2+][C@@H]2C[C@H]12 | 77.4 | 69.5